Easiest reactions found, calculated (gas phase, no zero-point energy; relative to separate molecules)

From C#CCCS.C=CC=C
→ SCCC1=CCC=CC1: barrier 24.7 ± 0.7 kcal/mol   energy change -57.9 ± 0.6 kcal/mol
→ C=CC(C)C=C=CCS: barrier 34.6 ± 0.7 kcal/mol   energy change -21.9 ± 0.6 kcal/mol
→ C#CCCSC/C=C\C: barrier 35.6 ± 0.6 kcal/mol   energy change -21.0 ± 0.6 kcal/mol
→ C=C=CCC(=C)CCS: barrier 43.9 ± 0.7 kcal/mol   energy change -22.4 ± 0.6 kcal/mol

From C=CC=C.NC(=O)CS
→ C=CC(C)[SH+]/C=C(/N)[O-]: barrier 37.5 ± 0.6 kcal/mol   energy change 18.8 ± 0.6 kcal/mol
→ NC1(CS)CC=CCO1: barrier 40.9 ± 0.6 kcal/mol   energy change -6.6 ± 0.6 kcal/mol
→ C/C=C\CC(S)C(N)=O: barrier 43.6 ± 2.1 kcal/mol   energy change -22.1 ± 0.6 kcal/mol
→ C=CCCOC(=N)CS: barrier 45.9 ± 0.6 kcal/mol   energy change 0.4 ± 0.6 kcal/mol
→ C/C=C\CNC(=O)CS: barrier 51.7 ± 0.6 kcal/mol   energy change -16.8 ± 0.6 kcal/mol
→ C=C=CCC(N)(O)CS: barrier 59.1 ± 0.6 kcal/mol   energy change 14.1 ± 0.6 kcal/mol
→ C/C=C/CNC(=O)CS: barrier 68.4 ± 0.6 kcal/mol   energy change -18.1 ± 0.6 kcal/mol